Computed reactions, easiest found (gas phase, no zero-point energy; reactants and products apart; closed-shell steps only)

From C=C(Br)/C=N/N.C=C(C)CCCl
1. C=C(CCCl)CC(C)(Br)/C=N/N; activation energy 153 ± 4 kJ/mol, ΔE = -99 ± 4 kJ/mol  (addition)
2. C=C(Br)/C=N/NC(C)(C)CCCl; activation energy 228 ± 4 kJ/mol, ΔE = -89 ± 4 kJ/mol  (addition)

* * *

From CCC#CC1(F)CN1
1. C=[NH+][C-](F)C#CCC; activation energy 178 ± 2 kJ/mol, ΔE = 82 ± 2 kJ/mol  (ring opening)
2. CCC#CC1=NC1.F; activation energy 232 ± 2 kJ/mol, ΔE = 71 ± 2 kJ/mol  (loss of hydrogen fluoride)
3. CC=C=C=C(F)CN; activation energy 251 ± 2 kJ/mol, ΔE = -11 ± 2 kJ/mol
4. CCC#C/C(F)=N/C; activation energy 259 ± 2 kJ/mol, ΔE = -73 ± 2 kJ/mol
5. CCC1=C=C(F)CN1; activation energy 267 ± 2 kJ/mol, ΔE = -4 ± 2 kJ/mol  ([1,3] shift of a group)
6. CCC#CC(=N)CF; activation energy 282 ± 2 kJ/mol, ΔE = -71 ± 2 kJ/mol
7. CC/C=C1/N2CC12F; activation energy 366 ± 2 kJ/mol, ΔE = 59 ± 2 kJ/mol
8. C#CCC.FC1=NC1; activation energy 446 ± 2 kJ/mol, ΔE = 149 ± 2 kJ/mol

* * *

From C=C(C)CC(=O)C=[N+]=[N-]
1. CC12CC(=O)C=NN1C2; activation energy 131 ± 3 kJ/mol, ΔE = 37 ± 3 kJ/mol
2. C=C(C)CC=C=O.N#N; activation energy 138 ± 3 kJ/mol, ΔE = -145 ± 3 kJ/mol  (loss of nitrogen)
3. C[C@@]12CC(=O)[C@@H]1C2.N#N; activation energy 150 ± 3 kJ/mol, ΔE = -133 ± 3 kJ/mol  (loss of nitrogen)
4. C[C@@]12CN=N[C@@H]1C(=O)C2; activation energy 153 ± 3 kJ/mol, ΔE = -4 ± 3 kJ/mol
5. C=C(C)C1NN=CC1=O; activation energy 214 ± 3 kJ/mol, ΔE = -35 ± 3 kJ/mol

* * *

From C[C@@H]1C=C=NO[C@](F)(Cl)O1
1. C[C@H]1O[C@@](F)(Cl)O[C@@H]1C#N; activation energy 29 ± 9 kJ/mol, ΔE = -334 ± 3 kJ/mol  ([1,3] shift of a group)
2. C[C@@H](OC(=O)F)[C@H](Cl)C#N; activation energy 43 ± 3 kJ/mol, ΔE = -397 ± 3 kJ/mol

* * *

From [N-]=[N+]=CC(=O)CCO
1. OCCc1cnno1; activation energy 53 ± 2 kJ/mol, ΔE = 32 ± 2 kJ/mol  (ring closure (ring of 5))
2. N#N.O=C=CCCO; activation energy 150 ± 2 kJ/mol, ΔE = -133 ± 2 kJ/mol  (loss of nitrogen)
3. C=C(O)C=[N+]=[N-].C=O; activation energy 177 ± 2 kJ/mol, ΔE = 158 ± 2 kJ/mol  (loss of formaldehyde)
4. O=C1C=NNC1CO; activation energy 251 ± 2 kJ/mol, ΔE = -27 ± 2 kJ/mol

* * *

From C=C=C1OS1.OC(P)=C=CS
1. C=C=C=O.O/C(P)=C1\SC1S; activation energy -10 ± 3 kJ/mol, ΔE = -193 ± 3 kJ/mol

* * *

From CN1CCCCC1(C)N
1. CNCCCCC(C)=N; activation energy 230 ± 3 kJ/mol, ΔE = 55 ± 3 kJ/mol
2. C=C1CCCCN1C.N; activation energy 318 ± 3 kJ/mol, ΔE = 56 ± 3 kJ/mol  (loss of ammonia)
3. CNCCC/C=C(\C)N; activation energy 330 ± 3 kJ/mol, ΔE = 71 ± 3 kJ/mol
4. CN1CCC[CH-]C1(C)[NH3+]; activation energy 352 ± 3 kJ/mol, ΔE = 335 ± 3 kJ/mol  ([1,3] hydrogen shift)
5. CCCCN(C)C(C)=N; activation energy 356 ± 3 kJ/mol, ΔE = 26 ± 3 kJ/mol

* * *

From C=C(N)BC.CC(S)=C1CC1
1. C/[BH-]=C(/N)CC1(C(C)=[SH+])CC1; activation energy 59 ± 3 kJ/mol, ΔE = 7 ± 9 kJ/mol  (addition)

* * *

From CO[SiH2]/N=N/CF
1. CO[SiH2]N/N=C/F; activation energy 246 ± 2 kJ/mol, ΔE = -66 ± 2 kJ/mol  ([1,3] hydrogen shift)

* * *

From CSC1OCSCN(C#N)S1
1. CSC(=S)OCSCN=C=N; activation energy 170 ± 3 kJ/mol, ΔE = -48 ± 3 kJ/mol
2. CS[C@@H]1O[C@H]2SCN(S1)C2=N; activation energy 364 ± 3 kJ/mol, ΔE = 8 ± 3 kJ/mol

* * *

From C[C@@]1(N)S[C@@H]2C=C[C@H]1C2
1. C1=CCC=C1.CC(N)=S; activation energy 143 ± 3 kJ/mol, ΔE = 57 ± 3 kJ/mol  (retro-[4+2] cycloaddition)
2. CC(=N)[C@H]1C=C[C@@H](S)C1; activation energy 146 ± 3 kJ/mol, ΔE = 23 ± 3 kJ/mol
3. C[C@]1([S-])[NH2+][C@H]2C=CC[C@H]21; activation energy 198 ± 3 kJ/mol, ΔE = 129 ± 3 kJ/mol  ([3,3] sigmatropic shift)
4. C[C@]12N[C@H]3C[C@H](C[C@H]31)S2; activation energy 305 ± 3 kJ/mol, ΔE = 1 ± 3 kJ/mol
5. C.N=C1S[C@@H]2C=C[C@H]1C2; activation energy 368 ± 9 kJ/mol, ΔE = 63 ± 3 kJ/mol  (loss of methane)

* * *

From CCOC1C=C1.N=C1C2CON12
1. CCOC1=C[C@@H]1[C@]1(N)[C@H]2CON21; activation energy 111 ± 4 kJ/mol, ΔE = -162 ± 4 kJ/mol  (addition)